[R]C=CC(C)=O with hydroxylamine (addition): calculated barriers for 5 substituents R (electronic energies, gas phase; relative to separate molecules; closed-shell steps only; lowest routes found; machine-learned potential, ±0.7 kcal/mol)

R = isopropyl: CC(=O)/C=C/C(C)C.NO → CC(=O)CC(ON)C(C)C

barrier, reaction energy (kcal/mol)
isopropyl: 40, -15
amino: 40, -15
4-pyridyl: 46, -14
silyl: 47, -12
methylsulfinyl: 49, -17